Lowest calculated barriers found (electronic energies, gas phase; products apart; closed-shell steps only)

From CC#CC1C=C1S

| product | barrier (kJ/mol) | reaction energy (kJ/mol) |
|---|---|---|
| CC=C=CC=C=S | 89 ± 2 | -118 ± 2 |
| CC#CCC=C=S | 208 ± 2 | -114 ± 2 |

From CC(C)C1=CC1Br

| product | barrier (kJ/mol) | reaction energy (kJ/mol) |
|---|---|---|
| Br.CC(C)=C1C=C1 | 132 ± 2 | 130 ± 2 |
| C#CC(Br)C(C)C | 330 ± 9 | -47 ± 2 |

From O=C(O)C1C=C1

| product | barrier (kJ/mol) | reaction energy (kJ/mol) |
|---|---|---|
| Oc1ccco1 | 176 ± 9 | -112 ± 1 |
| C1=CC1.O=C=O | 185 ± 1 | -3 ± 1 |
| OC(O)=C1C=C1 | 345 ± 1 | 172 ± 1 |

From C=C(C)C1=CC1C1CCC1

| product | barrier (kJ/mol) | reaction energy (kJ/mol) |
|---|---|---|
| CC(C)=C1C=C1C1CCC1 | 273 ± 2 | 23 ± 2 |
| C=C(C)C1=CC1C(=C)CC | 337 ± 9 | -29 ± 2 |
| CC(CC1CCC1)=C1C=C1 | 385 ± 2 | 49 ± 2 |

From CS(=O)C1=CC1[Si](C)(C)C

| product | barrier (kJ/mol) | reaction energy (kJ/mol) |
|---|---|---|
| CS(=O)#C/C=C\[Si](C)(C)C | 125 ± 3 | 47 ± 3 |
| C[S+](O[Si](C)(C)C)C1=C[CH-]1 | 181 ± 3 | 19 ± 3 |
| [CH2-][S+](O)C1=CC1[Si](C)(C)C | 210 ± 3 | 123 ± 3 |
| C[S+](O)C1=C[C-]1[Si](C)(C)C | 211 ± 3 | 99 ± 3 |
| CC1[C-]2C1[Si](C)(C)O[S+]2C | 222 ± 3 | -121 ± 3 |

From NC(=O)C1C=C1C=O

| product | barrier (kJ/mol) | reaction energy (kJ/mol) |
|---|---|---|
| N=C(O)C1C=C1C=O | 198 ± 2 | 52 ± 2 |
| O=C1N[C@H](O)C2=C[C@@H]12 | 272 ± 2 | 64 ± 2 |
| N=C1O[C@H](O)C2=C[C@@H]12 | 282 ± 3 | 124 ± 2 |